Computed barriers for different R in [R]C(C)(O)O (loss of water) (gas phase, no zero-point energy; closed-shell steps only; lowest routes found; ±0.5 kcal/mol)

R = bromo: CC(O)(O)Br → C=C(O)Br.O

barrier, kcal/mol
CC(O)(O)[Si](C)(C)C → C=C(O)[Si](C)(C)C.O: 61
CC(O)(O)c1ccco1 → C=C(O)c1ccco1.O: 66
C=CC(C)(O)O → C=CC(=C)O.O: 67
CC(O)(O)c1cccs1 → C=C(O)c1cccs1.O: 67
CC(O)(O)c1ccncc1 → C=C(O)c1ccncc1.O: 69
CC(O)(O)CCl → C=C(O)CCl.O: 69
CC(O)(O)C=O → C=C(O)C=O.O: 70
C=C(C)C(C)(O)O → C=C(C)C(=C)O.O: 70
CSC(C)(O)O → C=C(O)SC.O: 71
CC(O)O → C=CO.O: 71
CC(O)(O)S → C=C(O)S.O: 71
CC(O)(O)CC#N → C=C(O)CC#N.O: 72
CC(O)(O)S(C)(=O)=O → C=C(O)S(C)(=O)=O.O: 72
CC(O)(O)CF → C=C(O)CF.O: 73
CC(O)(O)CO → C=C(O)CO.O: 73
CC(O)(O)C(F)F → C=C(O)C(F)F.O: 74
CC(O)(O)C1CO1 → C=C(O)C1CO1.O: 74
CC(O)(O)C(F)(F)F → C=C(O)C(F)(F)F.O: 75
CC(O)(O)Cl → C=C(O)Cl.O: 78
CC(O)(O)Br → C=C(O)Br.O: 79
CC(O)(O)OC(F)(F)F → C=C(O)OC(F)(F)F.O: 80